Calculated reactions (electronic energies, gas phase; closed-shell steps only; ±0.5 kcal/mol)

NCC([CH2:3][C:2]#[CH:1])=[O:4]>>NCc1[cH:3][cH:2][cH:1][o:4]1
broken C3–H5; formed C1–O4, C2–H5
Ea = 60.7 kcal/mol

NC[C:3](=O)[CH2:2]C#[CH:1]>>NC[C:3](=O)[CH:1]=C=[CH2:2]
broken C2–C3; formed C1–C3
Ea = 62.0 kcal/mol

NC[C:3]([CH2:2]C#[CH:1])=[O:4]>>NC[CH:3]1[CH:2]=C=[CH:1][O:4]1
broken C2–H5; formed C1–O4, C3–H5
Ea = 67.0 kcal/mol

C#CCC(=[O:1])[CH2:2]N>>C#CC/C([OH:1])=[CH:2]\N
broken C2–H3; formed O1–H3
Ea = 69.1 kcal/mol

O=C(C[C:2]#[CH:1])C[NH2:3]>>O=C1C[CH:2]=[CH:1][NH:3]C1
broken N3–H4; formed C1–N3, C2–H4
Ea = 82.9 kcal/mol